Hydrogen transfer between molecules, calculated reaction energy (gas phase, no zero-point energy; relative to the pair in contact; products in contact; from a machine-learned potential)

reaction energy in kJ/mol
CC(=O)[O-].O=C(Cl)Cc1cccs1 → CC(=O)O.[O-]/C(Cl)=C/c1cccs1: -9 ± 4
NCCC(=O)Cl.[N-]=[N+]=[N-] → NC/C=C(\[O-])Cl.[N-]=[N+]=N: 33 ± 3
BrCc1ccccc1.C=[N+]([O-])[O-] → Br[CH-]c1ccccc1.C[N+](=O)[O-]: 73 ± 4
CC(=O)[O-].O=C(O)CC(=O)Cl → CC(=O)O.O=C(Cl)/C=C(/[O-])O: 49 ± 3
COCCC(=O)Cl.O=[N+]=O → C/[O+]=C/CC(=O)Cl.O=[NH+][O-]: -146 ± 3
O=C(Cl)Cc1ccco1.[Cl-] → Cl.[O-]/C(Cl)=C\c1ccco1: 22 ± 3
CC(=O)CCC(=O)Cl.[OH-] → C/C([O-])=C/CC(=O)Cl.O: -85 ± 3
CN(C)CC(=O)Cl.[C-]#N → C#N.CN(C)/C=C(/[O-])Cl: -23 ± 3
O=C(Cl)Cc1ccccc1.[CH2-]C#N → CC#N.[O-]/C(Cl)=C\c1ccccc1: -143 ± 4
C=C[O-].O=C(Cl)CCF → C=CO.[O-]/C(Cl)=C\CF: -26 ± 3
C=[N+]([O-])[O-].OCCCS → C=[N+]([O-])O.OCCC[S-]: 16 ± 3
CC(=O)[O-].CN(C)CC(=O)Cl → CC(=O)O.CN(C)/C=C(/[O-])Cl: 17 ± 3
CC#[O+].O=C(Cl)CO → C=C=O.O=C(Cl)C[OH2+]: 98 ± 2
O=C(O)CC(=O)Cl.[Cl-] → Cl.O=C(Cl)/C=C(/[O-])O: 32 ± 2
C[S-].O=C(Cl)CC1CC1 → CS.[O-]/C(Cl)=C\C1CC1: -6 ± 3
C=C[O-].CN(C)CC(=O)Cl → C=CO.CN(C)/C=C(\[O-])Cl: -20 ± 3
C=C[O-].O=C(Cl)Cc1ccc(Cl)cc1 → C=CO.[O-]/C(Cl)=C\c1ccc(Cl)cc1: -65 ± 4
C=[NH2+].NCC(=O)Cl → C=N.[NH3+]CC(=O)Cl: 8 ± 2
C=C[O-].O=C(Cl)CCO → C=CO.[O-]/C(Cl)=C\CO: 11 ± 3
Cc1ccc(CC(=O)Cl)cc1.[CH2-]C#N → CC#N.Cc1ccc(/C=C(\[O-])Cl)cc1: -142 ± 4
CC(=O)[O-].CCCC(=O)Cl → CC(=O)O.CC/C=C(\[O-])Cl: 28 ± 3
C=C[O-].CC(=O)OCC(=O)Cl → C=CO.CC(=O)O/C=C(\[O-])Cl: -27 ± 3
O=C(Cl)CC(F)F.[C-]#N → C#N.[O-]/C(Cl)=C\C(F)F: -22 ± 3
CC(=O)[O-].O=C(Cl)CCl → CC(=O)O.[O-]/C(Cl)=C\Cl: -6 ± 3
NCC(=O)Cl.O=P([O-])(O)O → N/C=C(\[O-])Cl.O=P(O)(O)O: 17 ± 3